Computed reactions, easiest found (gas phase, electronic energies; reactants and products apart; closed-shell steps only)

**O=C1CCC2(CC2)C1**
* C=C1CCC(=O)CC1, barrier 72.9 ± 0.3 kcal/mol   energy change -10.4 ± 0.3 kcal/mol
* OC1=CC2(CC1)CC2, barrier 74.9 ± 0.3 kcal/mol   energy change 11.2 ± 0.3 kcal/mol  ([1,3] hydrogen shift)
* OC1=CCC2(CC2)C1, barrier 76.0 ± 0.4 kcal/mol   energy change 11.8 ± 0.3 kcal/mol  ([1,3] hydrogen shift)
* CCC1=CC(=O)CC1, barrier 79.0 ± 0.3 kcal/mol   energy change -15.5 ± 0.3 kcal/mol
* CC1(CC=C=O)CC1, barrier 87.7 ± 0.3 kcal/mol   energy change 20.3 ± 0.3 kcal/mol
* C=CC1(CC=O)CC1, barrier 90.2 ± 0.4 kcal/mol   energy change 21.5 ± 0.3 kcal/mol

---

**C[SiH2]C(C)/C(=C/S)NO**
* C[SiH2]C(C)C(=N)C=S.O, barrier 28.4 ± 0.6 kcal/mol   energy change -25.4 ± 0.6 kcal/mol  (loss of water)
* C[SiH2][C@@H](C)[C@H](C=[SH+])N[O-], barrier 77.2 ± 2.1 kcal/mol   energy change 38.7 ± 2.1 kcal/mol  ([1,3] hydrogen shift)

---

**N#CCCC(=O)c1ccc(C#N)cc1**
* N#Cc1ccc(C(=O)C2CC2=N)cc1, barrier 95.4 ± 2.2 kcal/mol   energy change 37.0 ± 1.0 kcal/mol

---

**FC12[BH2-][S+]1CCO2**
* F[BH2-]C1=[S+]CCO1, barrier 8.6 ± 0.5 kcal/mol   energy change -19.5 ± 0.5 kcal/mol
* O=C(F)[BH2-][S+]1CC1, barrier 44.9 ± 2.1 kcal/mol   energy change -11.9 ± 0.6 kcal/mol

---

**O=C(CO)CF**
* O=CC(O)CF, barrier 48.8 ± 0.4 kcal/mol   energy change 2.2 ± 0.4 kcal/mol
* OC1(CF)CO1, barrier 59.1 ± 0.4 kcal/mol   energy change 18.7 ± 0.4 kcal/mol
* OC/C(O)=C\F, barrier 72.3 ± 0.4 kcal/mol   energy change 13.2 ± 0.4 kcal/mol  ([1,3] hydrogen shift)
* O/C=C(/O)CF, barrier 72.8 ± 0.4 kcal/mol   energy change 12.4 ± 0.4 kcal/mol  ([1,3] hydrogen shift)
* F.O=C1COC1, barrier 75.2 ± 0.4 kcal/mol   energy change 23.5 ± 0.4 kcal/mol  (loss of hydrogen fluoride)
* OCC1(F)CO1, barrier 77.2 ± 0.4 kcal/mol   energy change 19.1 ± 0.4 kcal/mol
* C=C(O)C=O.F, barrier 79.2 ± 0.4 kcal/mol   energy change 4.4 ± 0.4 kcal/mol  (loss of hydrogen fluoride)
* O=CC(=O)CF.[H][H], barrier 100.9 ± 0.4 kcal/mol   energy change 33.0 ± 0.4 kcal/mol  (loss of hydrogen)

---

**C/C=C1\N[C@@H](OC)[C@]1(C)CS**
* CO[C@@H]1N[C@H]2[C@@H](C)SC[C@@]12C, barrier 78.3 ± 0.8 kcal/mol   energy change -17.2 ± 0.8 kcal/mol
* C/C=C1\N[C@@H](OC)[C@H]1C.C=S, barrier 81.8 ± 0.8 kcal/mol   energy change 30.2 ± 0.8 kcal/mol

---

**C#N.O=CCBr**
* N=CO/C=C/Br, barrier 38.6 ± 0.4 kcal/mol   energy change -0.3 ± 0.4 kcal/mol  (addition)
* BrC1CN=CO1, barrier 44.7 ± 0.4 kcal/mol   energy change -18.1 ± 0.5 kcal/mol
* [C-]#[N+]C(O)CBr, barrier 48.5 ± 0.5 kcal/mol   energy change 1.8 ± 0.4 kcal/mol  (addition)
* Br/C=N\C1CO1, barrier 55.1 ± 0.5 kcal/mol   energy change 13.0 ± 0.4 kcal/mol
* C=NC(=O)CBr, barrier 65.4 ± 0.4 kcal/mol   energy change -12.7 ± 0.4 kcal/mol  (addition)

---

**CC(O)(F)CN1SCCC1=O**
* CC(=O)CN1SCCC1=O.F, barrier 43.7 ± 0.8 kcal/mol   energy change 12.5 ± 0.8 kcal/mol  (loss of hydrogen fluoride)
* C/C(F)=C/N1SCCC1=O.O, barrier 74.1 ± 0.8 kcal/mol   energy change 25.6 ± 0.8 kcal/mol  (loss of water)
* C=C(F)CN1SCCC1=O.O, barrier 81.1 ± 0.8 kcal/mol   energy change 27.9 ± 0.8 kcal/mol  (loss of water)
* CC(O)(F)CNC(=O)CC=S, barrier 81.8 ± 0.8 kcal/mol   energy change 3.2 ± 0.8 kcal/mol
* C.O=C(F)CN1SCCC1=O, barrier 92.1 ± 0.8 kcal/mol   energy change 9.6 ± 0.8 kcal/mol  (loss of methane)